Isomers, calculated energies in kcal/mol (gas phase, electronic energies; best shapes found; from a machine-learned potential, ±0.6 kcal/mol)

| isomer | energy |
|---|---|
| C#CC1=NC(C)CC1 | 0.0 |
| C#CC1=NCC(C)C1 | 1.6 |
| C=C1CC2CN2C1=C | 5.3 |
| C#C/C(C)=N/C(=C)C | 17.8 |
| C#C/C(C)=N\CC=C | 21.8 |
| C#C/C(C)=N/CC=C | 25.3 |
| C#CC(=C)N1CC1C | 36.2 |